Isomers, calculated energies in kcal/mol (electronic energies, gas phase; best shapes found; from a machine-learned potential, ±0.6 kcal/mol)

isomer,energy
C1=[NH+]CCCC1,0
[NH3+]C1CC=CC1,8
C1C[C@H]2[NH2+][C@H]2C1,16
NC1C[CH+]CC1,52
NC1[CH+]CCC1,62

isomer,energy
C[C@H](N)[C@]1(C)CC[C@@H]2N[C@@]21C,0
C=C(N)C(=C)C(C)(C)C(C)N,9
C=C=N[C@@H](C)C(C)(C)[C@H](C)N,15
C=C1N[C@]1(C)C(C)(C)[C@H](C)N,26

isomer,energy
N=NCCC(N)(O)O,0
N=NCCC(O)NO,45
N=[NH+]CCC([O-])NO,89

isomer,energy
C[C@@H]1[C@H](F)[C@@]2(C)S[C@@]2(C)[C@@H]1N,0
C=C1[C@H](N)[C@H](C)[C@H](F)[C@@]1(C)S,8
C[C@@H]1[C@H](F)[C@@](C)(S)[C@]2(C)N[C@H]12,14
C=C(C(C)=S)[C@H](N)[C@H](C)CF,22

isomer,energy
NC[C@H]1NC[C@H]2C[C@]21Cl,0
C=NC(CN)C1(Cl)CC1,17
NC/C=N\C[C@H]1C[C@@H]1Cl,20
[NH3+]C[C-]1NC[C@H]2C[C@@]12Cl,69
N[CH-][C@H]1[NH2+]C[C@H]2C[C@]21Cl,71

isomer,energy
ClCC1C=NOC1,0
CC(=C/Cl)/C=N/O,4
CC1(CCl)C=NO1,17
C/C(=C\N=O)CCl,20
CC(=C=NO)CCl,23
C=C(C)C(Cl)N=O,25